Ring closure (ring of 3): 4 computed examples (gas phase, no zero-point energy; from a machine-learned potential)

(barrier, reaction energy; kcal/mol)
BNN=C(N)N → NC(=[NH2+])N1[BH2-]N1: 22 ± 1, +16 ± 1
[N-]=[N+]=CCC(=O)OCC1CC1 → O=C(CC1N=N1)OCC1CC1: 44 ± 2, +7 ± 1
[N-]=[N+]=CCC(=O)OCBr → O=C(CC1N=N1)OCBr: 46 ± 2, +5 ± 1
[N-]=[N+]=CCC(=O)OCC(=O)O → O=C(O)COC(=O)CC1N=N1: 45 ± 2, +8 ± 1